[R]C=CC(=O)OC with vinyl alcohol (addition): calculated barriers for 10 substituents R (gas phase, no zero-point energy; relative to separate molecules; lowest routes found; machine-learned potential, ±0.8 kcal/mol)

R = formyl: C=CO.COC(=O)/C=C/C=O → COC(=O)CC(C=O)CC=O

barrier relative to R = H, reaction energy (kcal/mol)
- H  0  -33
- formyl  +1  -31
- silyl  +1  -30
- trimethylsilyl  -1  -30
- dimethylphosphino  0  -30
- trifluoromethyl  -2  -35
- dihydroxyboryl  -2  -36
- bromo  0  -34
- 2-thienyl  +2  -27
- phenoxy  +4  -30
(R = H: 24 kcal/mol)